Computed reactions, easiest found (gas phase, no zero-point energy; products apart)

product, barrier, reaction energy (kJ/mol)

From CC(=O)OC(S)CC=O
CC(=O)O.O=CCC=S	109 ± 3	+68 ± 3  (loss of acetic acid)
CC(=O)O.O=C/C=C\S	183 ± 3	+43 ± 3  (loss of acetic acid)
C[C@]1(O)OC=C[C@H](S)O1	195 ± 3	+57 ± 3
CC(=O)OC(S)/C=C\O	300 ± 3	+29 ± 3  ([1,3] hydrogen shift)
From N=C=C(S)C=N
N=C=C([S-])C=[NH2+]	45 ± 2	+20 ± 2  ([1,4] hydrogen shift)
N=C1NC=C1S	180 ± 2	+31 ± 2  (ring closure (ring of 4))
N#C/C(S)=C\N	182 ± 2	-108 ± 2  ([1,5] hydrogen shift)
N=CC([S-])=C=[NH2+]	190 ± 2	+86 ± 2  ([1,4] hydrogen shift)
C#N.NC#CS	198 ± 2	+104 ± 2  (loss of hydrogen cyanide)
N=CC(=S)C=N	238 ± 9	-21 ± 2  ([1,3] hydrogen shift)
N=CC1(S)C=N1	270 ± 2	+82 ± 2
From CC/C(=C/C=N)C(C)CC
CC/C(C)=C(\C=C/N)CC	191 ± 3	+5 ± 3  ([1,5] hydrogen shift)
CC[C@H]1C[C@@]1(/C=C\N)CC	287 ± 3	+35 ± 3
C/C=C\C.CC/C=C/C=N	347 ± 9	+92 ± 3